Easiest reactions found, calculated (electronic energies, gas phase; relative to separate molecules; products apart, ions in contact; closed-shell steps only)

reactant: BOC(O)(C#CC#C)ON
product: BO.C#CC#CC(=O)ON
barrier: 163 ± 3 kJ/mol
reaction energy: +1 ± 3 kJ/mol

reactant: BOC(O)(C#CC#C)ON
product: C#CC1=CC(O)(ON)OB1
barrier: 209 ± 3 kJ/mol
reaction energy: -204 ± 3 kJ/mol

reactant: BOC(O)(C#CC#C)ON
product: BOC(O)=C=CC#C.N=O
barrier: 222 ± 3 kJ/mol
reaction energy: +161 ± 3 kJ/mol

* * *

reactant: CCCC#CC=C=O
product: C=C.C=C=CC=C=O
barrier: 252 ± 1 kJ/mol
reaction energy: +123 ± 1 kJ/mol

reactant: CCCC#CC=C=O
product: C#C/C=C\CC.[C-]#[O+]
barrier: 302 ± 1 kJ/mol
reaction energy: +8 ± 1 kJ/mol

reactant: CCCC#CC=C=O
product: CCC=C=C=CC=O
barrier: 309 ± 1 kJ/mol
reaction energy: +26 ± 1 kJ/mol

reactant: CCCC#CC=C=O
product: O=C1C=C=CCCC1
barrier: 357 ± 1 kJ/mol
reaction energy: -36 ± 1 kJ/mol

* * *

reactant: C#CC(Cl)CN.C=CCOC=O
product: C=C(C/C=C\OC=O)C(Cl)CN
barrier: 137 ± 4 kJ/mol
reaction energy: -168 ± 4 kJ/mol

reactant: C#CC(Cl)CN.C=CCOC=O
product: NCC(Cl)/C=C/C/C=C\OC=O
barrier: 142 ± 4 kJ/mol
reaction energy: -170 ± 4 kJ/mol

* * *

reactant: NCSC(=S)C(=O)C(=O)CF
product: C=N.O=C(CF)C(=O)C(=S)S
barrier: 112 ± 3 kJ/mol
reaction energy: +103 ± 3 kJ/mol

reactant: NCSC(=S)C(=O)C(=O)CF
product: C=[NH2+].O=C(CF)C(=O)C(=S)[S-]
barrier: 158 ± 3 kJ/mol
reaction energy: +103 ± 3 kJ/mol

reactant: NCSC(=S)C(=O)C(=O)CF
product: O=C(CF)C(=O)NCSC=S
barrier: 232 ± 3 kJ/mol
reaction energy: -49 ± 3 kJ/mol

reactant: NCSC(=S)C(=O)C(=O)CF
product: NCSC1(S)O/C(=C\F)C1=O
barrier: 233 ± 4 kJ/mol
reaction energy: +100 ± 3 kJ/mol

* * *

reactant: C=C(N)C(C)N(C)O
product: CC(=[NH2+])C(C)N(C)[O-]
barrier: 121 ± 2 kJ/mol
reaction energy: +110 ± 2 kJ/mol

reactant: C=C(N)C(C)N(C)O
product: C/C=C(/C)N.C=NO
barrier: 221 ± 3 kJ/mol
reaction energy: +40 ± 2 kJ/mol

reactant: C=C(N)C(C)N(C)O
product: C=C(N)/C(C)=N/C.O
barrier: 248 ± 2 kJ/mol
reaction energy: -116 ± 2 kJ/mol

reactant: C=C(N)C(C)N(C)O
product: CC(=N)C(C)N(C)O
barrier: 280 ± 2 kJ/mol
reaction energy: -11 ± 2 kJ/mol

reactant: C=C(N)C(C)N(C)O
product: [CH-]=C([NH3+])C(C)N(C)O
barrier: 324 ± 2 kJ/mol
reaction energy: +300 ± 2 kJ/mol

reactant: C=C(N)C(C)N(C)O
product: C=NC(C)C(=C)N.O
barrier: 345 ± 2 kJ/mol
reaction energy: -93 ± 2 kJ/mol

* * *

reactant: C=C(Cl)C(C)=S.CC#CSCBr
product: CC1=C(Cl)CC(SCBr)=C(C)S1
barrier: 53 ± 4 kJ/mol
reaction energy: -256 ± 4 kJ/mol

reactant: C=C(Cl)C(C)=S.CC#CSCBr
product: CC(=C=[S+]CBr)C/C(Cl)=C(/C)[S-]
barrier: 60 ± 4 kJ/mol
reaction energy: +34 ± 9 kJ/mol

reactant: C=C(Cl)C(C)=S.CC#CSCBr
product: C=C=C(SCBr)C(C)(Cl)C(C)=S
barrier: 134 ± 4 kJ/mol
reaction energy: -103 ± 4 kJ/mol

reactant: C=C(Cl)C(C)=S.CC#CSCBr
product: CC#CSC(Br)C/C(Cl)=C(/C)S
barrier: 169 ± 4 kJ/mol
reaction energy: -107 ± 4 kJ/mol

* * *

reactant: C=C1[C@@H](C)[C@@](C)(F)[C@@]1(C)N=O
product: C=C1C(C)=[N+]([O-])[C@](C)(F)[C@@H]1C
barrier: 125 ± 3 kJ/mol
reaction energy: -160 ± 3 kJ/mol

reactant: C=C1[C@@H](C)[C@@](C)(F)[C@@]1(C)N=O
product: C#C[C@@H](C)[C@@](C)(F)/C(C)=N/O
barrier: 199 ± 3 kJ/mol
reaction energy: -27 ± 3 kJ/mol

reactant: C=C1[C@@H](C)[C@@](C)(F)[C@@]1(C)N=O
product: C=C1[C@H](C)C(=C)[C@]1(C)N=O.F
barrier: 258 ± 3 kJ/mol
reaction energy: +75 ± 3 kJ/mol

* * *

reactant: N/C=C/c1ccc(Cl)cc1
product: [NH3+]/C=[C-]/c1ccc(Cl)cc1
barrier: 301 ± 3 kJ/mol
reaction energy: +273 ± 3 kJ/mol

reactant: N/C=C/c1ccc(Cl)cc1
product: N=C/C=C1/C=CC(Cl)=CC1
barrier: 395 ± 3 kJ/mol
reaction energy: +120 ± 3 kJ/mol

* * *

reactant: C=C=C1CNC1=N
product: CC#CCNC#N
barrier: 184 ± 2 kJ/mol
reaction energy: -40 ± 2 kJ/mol

reactant: C=C=C1CNC1=N
product: C#CC1=C(N)NC1
barrier: 251 ± 2 kJ/mol
reaction energy: +33 ± 2 kJ/mol

reactant: C=C=C1CNC1=N
product: C=C=C1CN=C1N
barrier: 255 ± 2 kJ/mol
reaction energy: 0 ± 2 kJ/mol

reactant: C=C=C1CNC1=N
product: C=C=CCNC#N
barrier: 346 ± 2 kJ/mol
reaction energy: -34 ± 2 kJ/mol

reactant: C=C=C1CNC1=N
product: C=CC12CN1C2=N
barrier: 383 ± 2 kJ/mol
reaction energy: +70 ± 2 kJ/mol

* * *

reactant: C=C=CON=C.ClP1CN1
product: C=CC(ON=C)N1CP1Cl
barrier: 186 ± 3 kJ/mol
reaction energy: -157 ± 3 kJ/mol

* * *

reactant: C[C@@H](N)[C@@]1(CO)COCN1
product: C=NC(CO)(CO)C(C)N
barrier: 301 ± 3 kJ/mol
reaction energy: +52 ± 3 kJ/mol

reactant: C[C@@H](N)[C@@]1(CO)COCN1
product: C=O.C[C@@H](N)[C@H]1COCN1
barrier: 411 ± 3 kJ/mol
reaction energy: +104 ± 3 kJ/mol

* * *

reactant: C/N=C\C(=N)F.CNSCS
product: C/N=C\C(N)(F)SCSNC
barrier: 165 ± 3 kJ/mol
reaction energy: -64 ± 3 kJ/mol

reactant: C/N=C\C(=N)F.CNSCS
product: C/N=C\C(=N)SCSNC.F
barrier: 187 ± 3 kJ/mol
reaction energy: -22 ± 3 kJ/mol